Isomers, calculated energies in kJ/mol (electronic energies, gas phase; best shapes found)

CC1CN(C)C/C1=C\N < C=C(CN)C(C)/C=N/C < C=C(CN)C(C)/C=N\C < CC1C[NH+](C)C/C1=C\[NH-]
0, 42 ± 3, 59 ± 3, 182 ± 3

---

C#CC(=O)/C(O)=C/C(C)=O < C#CC(=O)C(=O)CC(C)=O < C#CC(=O)C(=O)CC(=C)O < C#CC(=O)C1(O)CC(=C)O1
0, 20 ± 2, 68 ± 2, 108 ± 2

---

O=C1CO[SiH2]1 < O=CC(=O)[SiH3] < O=CC(O)=[SiH2]
0, 90 ± 1, 173 ± 2

---

O=C(Br)C(=O)c1ccc(F)cc1 < O=C(Br)C1=C2C=CC(F)=CC2O1 < O=C(Br)C(=O)C1=CCC(F)=C=C1
0, 242 ± 4, 319 ± 4